Calculated relative energies of isomers, kJ/mol (gas phase, no zero-point energy; best shapes found; ±3 kJ/mol)

NC(CC(F)F)c1ccc(Cl)cc1 < N[C@@H]1CC(F)(F)[C@H]2C=C(Cl)CC=C12 < NC1(Cl)C=CC(=CCC(F)F)C=C1
0, 61, 92

---

N#CCCC(N)CC=O < N#CCC/C(N)=C/CO < N#CCC[C@@H](N)[C@@H]1CO1
0, 24, 95